Computed barriers for different R in [R][SiH2]Cl with furan (addition) (electronic energies, gas phase; relative to separate molecules; lowest routes found; ±0.7 kcal/mol)

R = carbamoyl: NC(=O)[SiH2]Cl.c1ccoc1 → NC(=O)[Si@@H](Cl)[C@@H]1C=CCO1

barrier, reaction energy (kcal/mol)
cyano: 30.9, -9.2
carboxy: 31.8, -8.7
carbamoyl: 32.5, -8.6
4-aminophenyl: 34.2, -8.8
amino: 34.6, -7.5
2-oxopropyl: 35.1, -8.8
acetoxy: 37.4, -8.8